Reactions found by calculation (gas phase, electronic energies; from a machine-learned potential, ±0.03 eV)

CC[C@H]1CC(=[CH2:1])N([OH:2])[C@@H]1C>>CC[C@H]1CC([CH3:1])=[N+]([O-:2])[C@@H]1C
broken O2–H3; formed C1–H3
ΔE -0.37 eV, Ea = 1.23 eV

C=C1C[C@H](CC)[C@@H](C)[N:1]1[OH:2]>>C=C1CC(CC)C(C)[NH+:1]1[O-:2]
broken O2–H3; formed N1–H3
ΔE 0.95 eV, Ea = 2.15 eV

CC[C@H]1CC(=[CH2:1])[N:4](O)[C@@H:2]1[CH3:3]>>CCC(C/C([CH3:1])=[N:4]/O)[CH:2]=[CH2:3]
broken C2–N4, C3–H5; formed C1–H5
ΔE 0.24 eV, Ea = 2.72 eV